Lowest calculated barriers found (electronic energies, gas phase; products apart; closed-shell steps only)

reaction, barrier, reaction energy (eV)
CC/C(NC)=C(/F)SC >> CC[C@@]1(NC)S[C@]1(C)F  2.88 ± 0.03  -0.36 ± 0.03
CC/C(NC)=C(/F)SC >> C/C=C(\[NH2+]C)[C-](F)SC  3.33 ± 0.03  +2.32 ± 0.03
CC/C(NC)=C(/F)SC >> CNC1(C(F)SC)CC1  3.53 ± 0.09  +0.52 ± 0.03
C=C(C(O)=S)C1(C)CP1 >> C=C(C(=O)S)C1(C)CP1  1.23 ± 0.03  -0.07 ± 0.03
C=C(C(O)=S)C1(C)CP1 >> C[C@@]12CP1[C@@]2(C)C(O)=S  2.09 ± 0.09  -0.07 ± 0.03
C=C(C(O)=S)C1(C)CP1 >> C[C@@]1([C@]2(C)SC2=O)CP1  2.29 ± 0.03  +0.10 ± 0.03
C=C(C(O)=S)C1(C)CP1 >> C=C1[C@@H](O)SP2C[C@]12C  2.57 ± 0.03  -0.72 ± 0.03
C=C(C(O)=S)C1(C)CP1 >> C/C(C=P)=C(/C)C(O)=S  2.68 ± 0.09  +0.02 ± 0.03
CSC(O)(O)/C(C)=C/N >> C/C(=C\N)C(=O)O.CS  1.65 ± 0.03  -0.35 ± 0.03
CSC(O)(O)/C(C)=C/N >> CSC(=O)/C(C)=C/N.O  1.78 ± 0.03  -0.25 ± 0.03
CSC(O)(O)/C(C)=C/N >> C=S.CC(CN)=C(O)O  1.99 ± 0.03  +1.15 ± 0.03
CSC(O)(O)/C(C)=C/N >> C/C=C\N.CSC(=O)O  2.51 ± 0.03  -0.08 ± 0.03